Isomers by computed energy, eV (electronic energies, gas phase; best shapes found; from a machine-learned potential, ±0.03 eV)

CC1N=C(F)C=C(S)O1  0.00
CC1=NC(F)=CC(S)O1  0.03
CC1(S)C=C(F)N=CO1  0.17
C/C=N/C(F)=C\C(=O)S  0.22
CC1=N[C@]2(F)C[C@]2(S)O1  0.62
CC1N=C(F)C=C([S-])[OH+]1  1.36